Lowest calculated barriers found (electronic energies, gas phase; products apart; from a machine-learned potential, ±3 kJ/mol)

reaction, barrier, reaction energy (kJ/mol)
C/C(=C/N)C(=N)N(C)C>>CC1=C(N(C)C)NC1N  209  93
C/C(=C/N)C(=N)N(C)C>>C/C(C#N)=C/N.CNC  229  44
C/C(=C/N)C(=N)N(C)C>>CC([C]N)C(=N)N(C)C  278  151